Calculated relative energies of isomers, kJ/mol (gas phase, no zero-point energy; best shapes found)

C=CB(C)S/C=C/F < CCB(C)SC#CF < CB1CCC(F)[C]S1
0, 127 ± 2, 137 ± 9

CC1C(=O)OCC1(N)N < CC1=C(N)COC1(N)O < CC1=C(O)OCC1(N)N < C/C=C(/O)OCC(=N)N < CC(=C=O)C(N)(N)CO
0, 59 ± 3, 90 ± 3, 120 ± 3, 134 ± 3

C=C(NC)C(C)(CF)CCl < C/N=C(/C)C(C)(CF)CCl < [CH-]=C([NH2+]C)C(C)(CF)CCl
0, 15 ± 3, 273 ± 3

CC1=CCNC(=O)C1 < CC1=C(C)OC(=N)C1 < C=C=C(C)CC(N)=O < C=C=C(C)CC(=N)O
0, 63 ± 2, 111 ± 2, 159 ± 2

CCC1(C)COC(NC)=N1 < CCC1(C)CO/C(=N\C)N1 < CCC(C)(CO)N=C=NC
0, 20 ± 3, 90 ± 3

CCP(C)O[C@H](F)[C@H](C)N < CCP(C)O[C@@H](N)[C@@H](C)F < CCP(C)OC([NH3+])[C-](C)F
0, 10 ± 3, 323 ± 3